Computed reactions, easiest found (gas phase, electronic energies; relative to the pair in contact; machine-learned potential, ±0.6 kcal/mol)

Start: C#C[Si](C)(C)C.C=[NH2+]
1. C[Si](C)(C)/C=C/C=[NH2+]; Ea = 21 kcal/mol, ΔE -41 kcal/mol  (addition)
2. C=C(C=[NH2+])[Si](C)(C)C; Ea = 27 kcal/mol, ΔE -41 kcal/mol  (addition)
3. C=[NH+]C(=C)[Si](C)(C)C; Ea = 32 kcal/mol, ΔE -27 kcal/mol  (addition)